Computed reactions, easiest found (gas phase, electronic energies; products apart; from a machine-learned potential)

Start: CC(=O)CC(O)C(F)F

| product | reaction energy (kcal/mol) | barrier (kcal/mol) |
|---|---|---|
| C=C(C)O.O=CC(F)F | +34 ± 1 | 41 ± 1 |
| C/C(O)=C/C(O)C(F)F | +10 ± 1 | 71 ± 1 |
| C=C(O)CC(O)C(F)F | +13 ± 1 | 72 ± 1 |
| CC(=O)C/C(O)=C\F.F | +21 ± 1 | 73 ± 1 |
| CC(=O)C/C(O)=C/F.F | +21 ± 1 | 74 ± 1 |
| C.O=C1CC(C(F)F)O1 | +14 ± 1 | 86 ± 1 |
| C=C=O.CC(O)C(F)F | +29 ± 1 | 94 ± 1 |
| CC(C)=O.O=CC(F)F | +23 ± 1 | 99 ± 1 |

---

Start: COCCC(=O)CCO

| product | reaction energy (kcal/mol) | barrier (kcal/mol) |
|---|---|---|
| C=C(O)CCOC.C=O | +30 ± 1 | 44 ± 1 |
| COCC/C(O)=C\CO | +13 ± 1 | 71 ± 1 |
| COCC/C(O)=C/CO | +10 ± 1 | 74 ± 1 |
| OCCC1(O)CCOC1 | -3 ± 1 | 78 ± 1 |
| CCOC.O=C1CCO1 | +14 ± 1 | 90 ± 1 |
| C.O=CCC(=O)CCO | +1 ± 1 | 93 ± 2 |
| C=O.COCCC(C)=O | +21 ± 1 | 95 ± 1 |

---

Start: C#CCC(O)CC(=O)C[SiH3]

| product | reaction energy (kcal/mol) | barrier (kcal/mol) |
|---|---|---|
| C#CCC=O.C=C(O)C[SiH3] | +30 ± 1 | 41 ± 1 |
| O[C@@H]1C=C=C[C@@](O)(C[SiH3])C1 | +26 ± 1 | 62 ± 1 |
| C#CCC(O)/C=C(\O)C[SiH3] | +10 ± 1 | 69 ± 1 |
| O=C1CC(O)C/C1=C/C[SiH3] | -29 ± 1 | 87 ± 1 |
| C#CC.O=CCC(=O)C[SiH3] | +18 ± 1 | 93 ± 1 |